Calculated reaction path (gas phase, no zero-point energy; ±1.4 kcal/mol)

CCN/C(C)=C(\N)OC → C.CC/N=C(\C)C(N)=O (loss of methane)

Start (Å)
C 2.340 -0.378 2.510
C 0.986 -0.664 1.890
N 0.791 0.193 0.729
C -0.442 0.092 0.016
C -1.558 -0.741 0.557
C -0.562 0.824 -1.099
N 0.487 1.618 -1.609
O -1.692 0.822 -1.873
C -1.584 -0.042 -3.000
H 2.404 0.663 2.821
H 2.511 -1.016 3.375
H 3.140 -0.568 1.793
H 0.917 -1.730 1.640
H 0.200 -0.453 2.612
H 1.568 0.077 0.090
H -2.410 -0.674 -0.113
H -1.876 -0.391 1.540
H -1.274 -1.790 0.659
H 1.053 1.987 -0.855
H 0.106 2.384 -2.146
H -2.494 0.083 -3.581
H -0.719 0.219 -3.612
H -1.492 -1.079 -2.675

Saddle point (Å), 42.6 kcal/mol above the start
C 2.338 -0.706 2.069
C 0.847 -0.424 2.104
N 0.472 0.435 0.995
C -0.635 0.241 0.209
C -1.661 -0.772 0.579
C -0.790 1.025 -0.946
N 0.212 1.993 -1.209
O -1.687 0.818 -1.799
C -0.902 -0.564 -3.373
H 2.908 0.222 2.123
H 2.631 -1.327 2.912
H 2.608 -1.221 1.147
H 0.294 -1.359 2.041
H 0.578 0.044 3.053
H 1.240 0.885 0.520
H -2.499 -0.674 -0.104
H -2.017 -0.631 1.601
H -1.271 -1.789 0.502
H 0.380 2.610 -0.426
H -0.066 2.536 -2.014
H -1.582 -0.363 -4.182
H 0.082 -0.125 -3.393
H -1.079 -1.418 -2.741

Product (Å), -30.2 kcal/mol from the start
C 1.749 -0.212 2.121
C 0.307 -0.443 1.716
N -0.052 0.421 0.599
C -1.242 0.358 0.147
C -2.340 -0.524 0.654
C -1.580 1.264 -1.022
N -0.550 2.018 -1.454
O -2.695 1.279 -1.510
C 1.775 -0.981 -2.285
H 1.895 0.818 2.439
H 2.031 -0.871 2.940
H 2.413 -0.403 1.279
H 0.156 -1.487 1.429
H -0.363 -0.251 2.560
H 1.565 -0.536 -1.316
H -3.233 -0.388 0.054
H -2.562 -0.286 1.694
H -2.030 -1.569 0.620
H 0.328 1.957 -0.970
H -0.702 2.665 -2.204
H 1.081 -0.581 -3.019
H 2.794 -0.749 -2.583
H 1.656 -2.060 -2.224

Changing bonds at start, saddle and product (Å; atoms numbered as listed): N3-H15 1.01, 1.01, 2.68; O8-C9 1.42, 2.24, 5.07; C9-H15 4.42, 4.67, 1.09